[R]C(C)=[NH2+] (loss of methane): calculated barriers against R (gas phase, no zero-point energy; products in contact; closed-shell steps only; lowest routes found; machine-learned potential, ±1.9 kJ/mol)

R = chloro: CC(=[NH2+])Cl → C.[NH+]#CCl

R,barrier relative to R = H / kJ/mol,reaction energy / kJ/mol
tert-butyl,-1,+155
H,0,+208
difluoromethyl,+1,+230
ethyl,+2,+162
methoxycarbonyl,+3,+229
methyl,+5,+168
4-pyridyl,+7,+174
4-cyanophenyl,+10,+170
4-(trifluoromethyl)phenyl,+10,+169
isopropyl,+10,+160
cyclopropyl,+10,+167
benzyl,+11,+179
chloromethyl,+12,+205
isopropenyl,+13,+177
4-fluorophenyl,+13,+167
4-methylphenyl,+14,+164
propargyl,+14,+200
vinyl,+14,+183
4-methoxyphenyl,+20,+164
2-oxopropyl,+23,+194
2-thienyl,+24,+180
2-furyl,+32,+213
trifluoromethyl,+51,+246
cyanomethyl,+59,+212
chloro,+60,+224
bromo,+61,+208
(R = H: 386 kJ/mol)